Computed activation energies (gas phase, electronic energies; closed-shell steps only)

reaction, barrier (kcal/mol)
C[C@H]1O[C@H]1C(=O)C=N -> CC(C=O)C(=O)C=N | 59.3 ± 2.1
CC(C)C1(O)CC=N1 -> C=C/N=C(/O)C(C)C | 25.3 ± 0.6
CC(C)C1(O)CC=N1 -> C=C/N=C(\O)C(C)C | 37.7 ± 0.6
CC(C)C1(O)CC=N1 -> CC(C)C(=O)CC=N | 55.5 ± 0.6
CC(C)C(C)(C)C(O)OO -> CC(C)C(C)(C)C(=O)O.O | 47.1 ± 2.1
CC(C)C(C)(C)C(O)OO -> CC(C)C(C)(C)C=O.OO | 47.6 ± 0.4
CC(C)C(C)(C)C(O)OO -> CC(C)C(C)C.O=COO | 82.2 ± 0.4
C[C@H]1OC[C@@H](N=C=O)O1 -> CC1OC=CO1.N#CO | 57.0 ± 0.7
C[C@H]1OC[C@@H](N=C=O)O1 -> CC1OC=CO1.N=C=O | 60.6 ± 0.6
C[C@H]1OC[C@@H](N=C=O)O1 -> CC(OC#N)OCC=O | 62.2 ± 0.6
C[C@H]1OC[C@@H](N=C=O)O1 -> C=COC(CO)N=C=O | 73.7 ± 0.6
C[C@H]1OC[C@@H](N=C=O)O1 -> CC1OC=NC(=O)CO1 | 86.3 ± 0.6
C[C@H]1OC[C@@H](N=C=O)O1 -> C[C@@H]1O[C@@H]2N=C(O)[C@@H]2O1 | 97.8 ± 0.7
C=CC1COCS1 -> C/C=C\COC=S | 44.5 ± 0.5
C=CC1COCS1 -> C=CC([S-])C[O+]=C | 71.4 ± 2.1
C=CC1COCS1 -> C/C=C/COC=S | 73.4 ± 0.5
C=CC1COCS1 -> C[C@H]1[C@H]2OCS[C@@H]12 | 74.8 ± 2.1
C=CC1COCS1 -> C=CC(=C)SCO | 76.8 ± 0.5
C=C(/N=C1/ON1C)O/C=N\C -> C=C(N=C=[N+](C)[O-])O/C=N\C | 40.0 ± 0.8
C[C@H]1[C@@H](F)CS[C@]1(C)[C@@H](N)O -> C[C@H]1[C@@H](F)CS[C@]1(C)C=O.N | 40.1 ± 0.8
C[C@H]1[C@@H](F)CS[C@]1(C)[C@@H](N)O -> C[C@H]1[C@@H](F)CS[C@]1(C)C=N.O | 57.3 ± 0.8
O/C(CC1CO1)=[O+]\COC(F)(F)F -> C=[O+][C@](O)(F)C[C@H]1CO1.O=C(F)F | 36.6 ± 0.9
O/C(CC1CO1)=[O+]\COC(F)(F)F -> C=[O+]C(F)(F)F.CC1CO1.O=C=O | 79.6 ± 0.9